C=Cc1ccco1 with 10 partners: lowest calculated barriers found (gas phase, no zero-point energy; relative to separate molecules; closed-shell steps only; from a machine-learned potential)

| partner | products | barrier (kcal/mol) | reaction energy (kcal/mol) |
|---|---|---|---|
| 1-methoxybutadiene | C=C[C@@]12CC=C[C@H](OC)[C@@H]1C=CO2 | 31.1 ± 0.5 | -16.9 ± 0.5 |
| hydroxylamine | CC(NO)c1ccco1 | 52.8 ± 0.6 | -19.0 ± 0.6 |
| 2-methoxybutadiene | COC1=CCC(c2ccco2)CC1 | 24.5 ± 0.5 | -41.5 ± 0.5 |
| phosphaethene | C1=CC2CPCC=C2O1 | 8.7 ± 0.6 | -29.4 ± 0.6 |
| furan | C1=C[C@@H]2O[C@H]1C[C@H]2c1ccco1 | 24.1 ± 0.5 | -9.4 ± 0.5 |
| hydrogen sulfide | C/C=C1/OC=CC1S | 35.1 ± 0.6 | -2.4 ± 0.6 |
| aniline | NC1=C[C@@H]2[C@@H]3C=COC3=CC[C@@H]2C=C1 | 40.1 ± 1.0 | 10.9 ± 1.0 |
| nitrone | C=CC1=C[C@@H]2ON(C)C[C@@H]2O1 | 17.8 ± 0.8 | -18.1 ± 0.8 |
| cyclopentadiene | C1=C[C@@H]2C[C@H]1C[C@@H]2c1ccco1 | 16.3 ± 0.5 | -25.2 ± 0.5 |
| hydrogen fluoride | CC(F)c1ccco1 | 45.8 ± 0.6 | -11.3 ± 0.6 |